Isomers, calculated energies in kcal/mol (electronic energies, gas phase; best shapes found)

isomer,energy
F[C@]1(Cl)N=C2SCC[C@@H]2O1,0.0
O=C1CCSC1/N=C(/F)Cl,7.6 ± 0.7
F[C@]1(Cl)N[C@@H]2SCC=C2O1,13.5 ± 0.7
O=C(/C=N\C(F)Cl)CC=S,34.8 ± 0.7
[O-]C1=C(/[NH+]=C(/F)Cl)SCC1,35.6 ± 0.7
[O-]C1=CC[SH+]C1/N=C(/F)Cl,65.0 ± 0.7
OC12CC[S+]1/C2=N\[C-](F)Cl,66.1 ± 0.7

isomer,energy
O=C1CN=CC(O)O1,0.0
O=C/C=N\CC(=O)O,5.9 ± 0.6
OC1=CN=CC(O)O1,13.9 ± 0.6

isomer,energy
CCC1=NC(=N)C(=O)C1(C)C,0.0
C/C=C1\NC(=N)C(=O)C1(C)C,1.1 ± 0.8
CC1C(=N)C(=O)C(C)(C)C1=N,1.5 ± 0.8
CCC(=N)C(C)(C)C(=O)C#N,10.0 ± 0.8

isomer,energy
C[C@@H]1C[C@@H](C=O)C1,0.0
C[C@@H]1C[C@H](C=O)C1,0.6 ± 0.3
CC1C=C(CO)C1,14.7 ± 0.3
C[C@@H]1C[C@@]2(CO2)C1,20.6 ± 0.3

isomer,energy
CN(C)C(O)CC(=O)CC(F)(F)F,0.0
CN(C)C(C)(O)C(=O)CC(F)(F)F,0.4 ± 0.9
CN(C)C(O)C/C(O)=C\C(F)(F)F,9.4 ± 0.9
CN(C)[C@H]1C[C@@](O)(CC(F)(F)F)O1,10.4 ± 0.9

isomer,energy
CC[C@H]1S[C@@H]1C(C)=O,0.0
C/C=C\C(S)C(C)=O,6.2 ± 0.6
C[C@H]1C=C(S)[C@H](C)O1,6.3 ± 0.6
C/C=C\[C@H]1S[C@@]1(C)O,13.0 ± 0.6
C=C(O)C(S)/C=C\C,16.8 ± 0.6
C=C[C@H]1[C@@H](S)[C@@]1(C)O,26.2 ± 0.6